Computed reactions, easiest found (gas phase, no zero-point energy; reactants and products apart; closed-shell steps only)

**C=NB1OCSN=C1Cl**

| product | barrier (kJ/mol) | reaction energy (kJ/mol) | kind |
|---|---|---|---|
| C=N[B-]1(Cl)OCS2#[N+]C=21 | 172 ± 3 | 127 ± 3 |  |
| C#N.ClC1=NSCOB1 | 215 ± 3 | 122 ± 3 | loss of hydrogen cyanide |
| C=N[BH-]1OC=[S+]N=C1Cl | 256 ± 3 | 134 ± 3 | hydrogen shift |


**C=C(C[C@H](C)O)[C@@H](C)Br**

| product | barrier (kJ/mol) | reaction energy (kJ/mol) | kind |
|---|---|---|---|
| C=C(C)C(C)Br.CC=O | 189 ± 3 | 56 ± 3 | loss of acetaldehyde |
| Br.C=CC(=C)CC(C)O | 215 ± 3 | 86 ± 3 | loss of hydrogen bromide |
| C=CCC(=C)C(C)Br.O | 302 ± 3 | 67 ± 3 | loss of water |
| C.C=C(CC=O)C(C)Br | 380 ± 3 | 51 ± 3 | loss of methane |
| C=C([C@@H](C)Br)[C@H](C)CO | 439 ± 3 | 18 ± 3 |  |


**O=C1OC(=S)S1.OSC1=CC1**

| product | barrier (kJ/mol) | reaction energy (kJ/mol) | kind |
|---|---|---|---|
| O=C1O[C@]([S-])([C@H]2C/C2=[S+]\O)S1 | 48 ± 3 | 12 ± 9 | addition |
| O=C1O[C@]([S-])([C@@H]2C/C2=[S+]\O)S1 | 49 ± 3 | 17 ± 9 | addition |
| O=C1O[C@H](S[C@@H]2C=C2SO)S1 | 87 ± 3 | -68 ± 3 | addition |
| O=C1OC(=S)S[C@H]2C[C@@]12SO | 105 ± 9 | -225 ± 3 |  |


**C=C/P(=C\[O-])=[NH+]/O**

| product | barrier (kJ/mol) | reaction energy (kJ/mol) | kind |
|---|---|---|---|
| C/C=P(/C=O)=[NH+]\[O-] | 141 ± 2 | 124 ± 2 | [1,5] hydrogen shift |
| C=CP(=N)(O)C=O | 159 ± 9 | -229 ± 2 | [1,2] shift of a group |
| C=C[PH]1(C=O)NO1 | 210 ± 2 | 77 ± 2 |  |


**CS[C@H](O)[C@H](C)C(=O)F**

| product | barrier (kJ/mol) | reaction energy (kJ/mol) | kind |
|---|---|---|---|
| C/C=C(/O)F.CSC=O | 198 ± 3 | 130 ± 3 |  |
| CC(C=O)C(=O)F.CS | 207 ± 3 | 71 ± 3 | loss of methanethiol |
| CS[C@@H]1O[C@@](O)(F)[C@H]1C | 240 ± 3 | 64 ± 3 |  |
| C/C(=C/O)C(=O)F.CS | 278 ± 3 | 52 ± 3 | loss of methanethiol |
| CSC(O)/C(C)=C(\O)F | 349 ± 3 | 92 ± 3 | [1,3] hydrogen shift |


**CC1=NC(=O)N2NCC1N2**

| product | barrier (kJ/mol) | reaction energy (kJ/mol) | kind |
|---|---|---|---|
| C/C(=C/CNN=N)N=C=O | 136 ± 3 | -25 ± 3 |  |
| CC1=NC(=O)[NH+]2CC1N[N-]2 | 146 ± 3 | 138 ± 3 | [1,2] shift of a group |
| C=C1NC(=O)N2NCC1N2 | 272 ± 3 | -34 ± 3 | [1,3] hydrogen shift |
| CC1=C2CNN([NH2+]2)C([O-])=N1 | 352 ± 3 | 200 ± 3 | [1,2] hydrogen shift |
| C=C1N=C(O)N2NCC1N2 | 370 ± 3 | 18 ± 3 | [1,5] hydrogen shift |
| C[C@]12NC(=O)N3N[C@H]1CN32 | 387 ± 3 | 51 ± 3 |  |


**COCC(C)C#CO**

| product | barrier (kJ/mol) | reaction energy (kJ/mol) | kind |
|---|---|---|---|
| COCC(C)C=C=O | 254 ± 1 | -128 ± 1 |  |
| C=O.CC=C=C(C)O | 362 ± 1 | -11 ± 1 | loss of formaldehyde |
| C=O.CC(C)C#CO | 377 ± 8 | 37 ± 1 | loss of formaldehyde |


**BN(O)C(C)N.C1CC2(O1)SS2**

| product | barrier (kJ/mol) | reaction energy (kJ/mol) | kind |
|---|---|---|---|
| BN(OSC(=S)CCO)C(C)N | 130 ± 4 | -73 ± 4 |  |